Easiest reactions found, calculated (gas phase, electronic energies; products apart; from a machine-learned potential)

# CS(=O)(=O)CC(=N)O
→ CS(=O)(=O)CC(N)=O: energy change -13.8 ± 0.6 kcal/mol; barrier 34.4 ± 0.6 kcal/mol
→ C=S(C)(=O)O.N=C=O: energy change 48.8 ± 0.6 kcal/mol; barrier 48.8 ± 0.6 kcal/mol
→ CS(=O)(=O)CC#N.O: energy change 12.8 ± 0.6 kcal/mol; barrier 64.3 ± 0.6 kcal/mol
→ C=S(=O)(O)CC(=N)O: energy change 47.1 ± 0.6 kcal/mol; barrier 65.3 ± 0.6 kcal/mol
→ CS1(=O)(O)CC(O)=N1: energy change 56.1 ± 0.6 kcal/mol; barrier 67.0 ± 0.6 kcal/mol
→ C=S(C)(=O)OC(=N)O: energy change 50.9 ± 0.6 kcal/mol; barrier 78.2 ± 0.6 kcal/mol

# N=C(O)CCN
→ NCCC(N)=O: energy change -13.1 ± 0.4 kcal/mol; barrier 33.7 ± 0.4 kcal/mol
→ C=C(N)O.C=N: energy change 34.5 ± 0.4 kcal/mol; barrier 54.1 ± 0.4 kcal/mol
→ C=CC(=N)O.N: energy change 14.3 ± 0.4 kcal/mol; barrier 57.5 ± 0.4 kcal/mol
→ N#CCCN.O: energy change 8.5 ± 0.4 kcal/mol; barrier 65.1 ± 0.4 kcal/mol
→ N=C1CCN1.O: energy change 24.2 ± 0.4 kcal/mol; barrier 68.8 ± 0.4 kcal/mol
→ CCN.N=C=O: energy change 5.3 ± 0.4 kcal/mol; barrier 84.3 ± 0.4 kcal/mol
→ N=C=CCN.O: energy change 36.2 ± 0.4 kcal/mol; barrier 87.9 ± 0.4 kcal/mol
→ C=N.CC(=N)O: energy change 21.4 ± 0.4 kcal/mol; barrier 103.1 ± 0.5 kcal/mol

# CC(=O)CC(=N)O
→ CC(=O)CC(N)=O: energy change -12.6 ± 0.5 kcal/mol; barrier 34.4 ± 0.5 kcal/mol
→ C=C(C)O.N=C=O: energy change 14.8 ± 0.5 kcal/mol; barrier 35.8 ± 0.5 kcal/mol
→ CC1(O)CC(=O)N1: energy change 2.9 ± 0.5 kcal/mol; barrier 42.5 ± 0.5 kcal/mol
→ CC(=O)/C=C(\N)O: energy change -2.9 ± 0.5 kcal/mol; barrier 62.0 ± 0.5 kcal/mol
→ CC(=O)CC#N.O: energy change 11.0 ± 0.5 kcal/mol; barrier 64.7 ± 0.5 kcal/mol
→ C/C(O)=C\C(=N)O: energy change 8.6 ± 0.5 kcal/mol; barrier 66.7 ± 0.5 kcal/mol
→ C=C(N)O.C=C=O: energy change 39.7 ± 0.5 kcal/mol; barrier 69.2 ± 0.5 kcal/mol
→ C=C(O)CC(=N)O: energy change 11.5 ± 0.5 kcal/mol; barrier 69.8 ± 0.5 kcal/mol

# N=C(O)Cc1cccs1
→ NC(=O)Cc1cccs1: energy change -11.3 ± 0.6 kcal/mol; barrier 35.0 ± 0.6 kcal/mol
→ C=C1CC=CS1.N=C=O: energy change 25.3 ± 0.6 kcal/mol; barrier 53.4 ± 0.6 kcal/mol
→ O[C@H]1N[C@H]1c1cccs1: energy change 29.4 ± 0.6 kcal/mol; barrier 79.1 ± 2.1 kcal/mol
→ OC1=NC2(C=CCS2)C1: energy change 31.0 ± 0.6 kcal/mol; barrier 82.3 ± 0.7 kcal/mol

# N=C(O)Cc1ccncc1
→ NC(=O)Cc1ccncc1: energy change -10.9 ± 0.7 kcal/mol; barrier 34.9 ± 0.7 kcal/mol
→ N#CCc1ccncc1.O: energy change 10.7 ± 0.7 kcal/mol; barrier 66.0 ± 0.7 kcal/mol
→ Cc1ccncc1.N=C=O: energy change 4.1 ± 0.7 kcal/mol; barrier 87.0 ± 0.7 kcal/mol
→ N=C1CC2=CC=NCC2O1: energy change 27.0 ± 0.7 kcal/mol; barrier 88.4 ± 0.7 kcal/mol

# N=C(O)CCC(=O)O
→ NC(=O)CCC(=O)O: energy change -12.8 ± 0.6 kcal/mol; barrier 33.9 ± 0.6 kcal/mol
→ NC1(O)CCC(=O)O1: energy change -0.9 ± 0.6 kcal/mol; barrier 35.8 ± 0.6 kcal/mol
→ O=C1CCC(O)(O)N1: energy change -2.9 ± 0.6 kcal/mol; barrier 45.4 ± 0.6 kcal/mol
→ OC1=NC(O)(O)CC1: energy change 7.2 ± 0.6 kcal/mol; barrier 54.6 ± 0.6 kcal/mol
→ OC1=CCC(O)(O)N1: energy change 23.1 ± 0.6 kcal/mol; barrier 60.3 ± 0.6 kcal/mol
→ N#CCCC(=O)O.O: energy change 9.3 ± 0.6 kcal/mol; barrier 64.9 ± 0.6 kcal/mol
→ N/C(O)=C/CC(=O)O: energy change 12.4 ± 0.6 kcal/mol; barrier 73.0 ± 0.6 kcal/mol
→ CCC(=N)O.O=C=O: energy change -4.8 ± 0.6 kcal/mol; barrier 79.2 ± 0.6 kcal/mol
→ CCC(=O)O.N=C=O: energy change 4.1 ± 0.6 kcal/mol; barrier 90.3 ± 0.6 kcal/mol

# N=C(O)CS
→ NC1(O)CS1: energy change 13.2 ± 0.3 kcal/mol; barrier 29.8 ± 0.4 kcal/mol
→ NC(=O)CS: energy change -11.7 ± 0.3 kcal/mol; barrier 35.2 ± 0.4 kcal/mol
→ N=C1CS1.O: energy change 30.6 ± 0.3 kcal/mol; barrier 62.0 ± 0.3 kcal/mol
→ N=C=CS.O: energy change 36.0 ± 0.3 kcal/mol; barrier 81.0 ± 0.4 kcal/mol
→ CS.N=C=O: energy change 4.7 ± 0.3 kcal/mol; barrier 84.8 ± 0.3 kcal/mol

# N#Cc1ccc(CC(=N)O)cc1
→ N#Cc1ccc(CC(N)=O)cc1: energy change -10.8 ± 0.8 kcal/mol; barrier 35.0 ± 0.8 kcal/mol
→ N#CC1=CC/C(=C\C(=N)O)C=C1: energy change 28.8 ± 0.8 kcal/mol; barrier 96.1 ± 0.8 kcal/mol
→ N#CC1=CCC2(C=C1)CC(O)=N2: energy change 43.0 ± 0.8 kcal/mol; barrier 102.7 ± 2.2 kcal/mol
→ Cc1ccc(C#N)cc1.N#CO: energy change 28.7 ± 0.8 kcal/mol; barrier 105.4 ± 0.8 kcal/mol